Computed activation energies (electronic energies, gas phase; relative to separate molecules; closed-shell steps only)

{"reactant": "CCNC1[NH2+][BH-]1CN", "reactions_kcal_mol": [{"product": "CC[NH2+]C1N[BH-]1CN", "barrier": 36.9, "error": 0.6, "type": "[1,3] hydrogen shift"}]}

* * *

{"reactant": "CC[C@H](N)C#C[C@H](C)O", "reactions_kcal_mol": [{"product": "C=C.CC(O)C=C=CN", "barrier": 58.8, "error": 0.7, "type": "loss of ethylene"}, {"product": "CCC([NH3+])C#C[C-](C)O", "barrier": 61.3, "error": 0.6, "type": "[1,5] hydrogen shift"}, {"product": "CC=C=C=C(N)CC.O", "barrier": 71.5, "error": 0.6, "type": "loss of water"}, {"product": "C/C=C/C#CC(C)O.N", "barrier": 76.1, "error": 0.6, "type": "loss of ammonia"}, {"product": "C#CC(C)O.CCC=N", "barrier": 77.0, "error": 0.6}, {"product": "C#CC(N)CC.CC=O", "barrier": 80.3, "error": 0.6, "type": "loss of acetaldehyde"}, {"product": "CC[C@@H]1N/C1=C/[C@H](C)O", "barrier": 91.5, "error": 0.7}]}

* * *

{"reactant": "C[C@H]1C[C@](C)(C=S)ONC1=O", "reactions_kcal_mol": [{"product": "C[C@H]1C[C@](C)(C=S)ON=C1O", "barrier": 47.7, "error": 0.8, "type": "[1,3] hydrogen shift"}, {"product": "CC(=C=S)CC(C)C(=O)NO", "barrier": 68.9, "error": 0.8}, {"product": "CC1=C(O)NOC(C)(C=S)C1", "barrier": 72.2, "error": 0.8, "type": "[1,3] hydrogen shift"}, {"product": "CCCC(C)(C=S)ON=C=O", "barrier": 96.3, "error": 0.9}]}

* * *

{"reactant": "BN=C(C)CC=S", "reactions_kcal_mol": [{"product": "CC1=NBC(=S)C1.[H][H]", "barrier": 43.2, "error": 0.5, "type": "loss of hydrogen"}, {"product": "BN=C(C)/C=C/S", "barrier": 55.5, "error": 0.5, "type": "[1,3] hydrogen shift"}, {"product": "B/N=C(C)/C=C\\S", "barrier": 55.7, "error": 0.5, "type": "[1,3] hydrogen shift"}, {"product": "BN=C=C.C=CS", "barrier": 56.2, "error": 0.5}]}

* * *

{"reactant": "C/C=C(\\NO)C(F)(S)CO", "reactions_kcal_mol": [{"product": "CC[C@]1(NO)S[C@]1(F)CO", "barrier": 32.8, "error": 0.7}, {"product": "C/C=C(\\NO)C(=S)CO.F", "barrier": 41.1, "error": 0.7, "type": "loss of hydrogen fluoride"}, {"product": "C=CC(=N)C(F)(S)CO.O", "barrier": 43.2, "error": 0.7, "type": "loss of water"}, {"product": "C/C=C(NO)/C(S)=C\\O.F", "barrier": 58.7, "error": 0.7, "type": "loss of hydrogen fluoride"}, {"product": "C[C@H]1OC[C@](F)(S)[C@@H]1NO", "barrier": 68.3, "error": 0.7}]}

* * *

{"reactant": "CCCC(=O)C[SiH2]O", "reactions_kcal_mol": [{"product": "C=C(CCC)O[SiH2]O", "barrier": 27.7, "error": 0.6, "type": "[1,3] shift of a group"}, {"product": "CCC/C(O)=C/[SiH2]O", "barrier": 62.5, "error": 0.6, "type": "[1,3] hydrogen shift"}, {"product": "CC/C=C(/O)C[SiH2]O", "barrier": 71.3, "error": 0.6, "type": "[1,3] hydrogen shift"}, {"product": "CC/C=C(\\O)C[SiH2]O", "barrier": 75.0, "error": 0.6, "type": "[1,3] hydrogen shift"}]}

* * *

{"reactant": "C1CC2=NCC(CC2)S1", "reactions_kcal_mol": [{"product": "C1=C2CCC(CN2)SC1", "barrier": 57.3, "error": 0.6, "type": "[1,3] hydrogen shift"}, {"product": "C=CSCCC(=C)N=C", "barrier": 58.6, "error": 0.6}]}

* * *

{"reactant": "Cl[C@]12CC[C@@]1(Br)C2", "reactions_kcal_mol": [{"product": "C=C1CCC1(Cl)Br", "barrier": 46.9, "error": 2.1}, {"product": "C=C(Cl)CC(=C)Br", "barrier": 58.9, "error": 2.1}, {"product": "ClC1=C(Br)CCC1", "barrier": 71.9, "error": 0.8}, {"product": "ClC1(Br)CC12CC2", "barrier": 83.8, "error": 0.6}]}

* * *

{"reactant": "C=C(C)C1(OC)CN1O", "reactions_kcal_mol": [{"product": "COC(CN=O)=C(C)C", "barrier": 25.6, "error": 0.6}, {"product": "C=C(C)C(C)(N=O)OC", "barrier": 54.3, "error": 2.1}, {"product": "C=O.CC(C)=C1CN1O", "barrier": 56.4, "error": 0.6, "type": "loss of formaldehyde"}, {"product": "COC12CN1OC2(C)C", "barrier": 62.1, "error": 0.7}, {"product": "C=C(C)C1(OC)C=N1.O", "barrier": 64.6, "error": 0.6, "type": "loss of water"}]}

* * *

{"reactant": "CC1=C2CC2NO1", "reactions_kcal_mol": [{"product": "C=C(C=N)C(C)=O", "barrier": 8.3, "error": 0.5}]}

* * *

{"reactant": "C=C(Cl)C(C)Cl.CC(=N)C(P)S", "reactions_kcal_mol": [{"product": "C/C(N[C@](C)(Cl)[C@@H](C)Cl)=C(/P)S", "barrier": 35.4, "error": 0.8, "type": "addition"}, {"product": "C/C(NC[C@H](Cl)[C@H](C)Cl)=C(/P)S", "barrier": 36.6, "error": 0.9, "type": "addition"}, {"product": "C/C(Cl)=C(\\Cl)CN[C@H](C)[C@@H](P)S", "barrier": 38.5, "error": 0.9, "type": "addition"}, {"product": "CC(=N)[C@H](S)P[C@](C)(Cl)[C@H](C)Cl", "barrier": 39.1, "error": 2.2, "type": "addition"}, {"product": "C=C(NC[C@H](Cl)[C@H](C)Cl)[C@@H](P)S", "barrier": 40.4, "error": 0.8, "type": "addition"}, {"product": "CC(=N)[C@H](P)S[C@@](C)(Cl)[C@@H](C)Cl", "barrier": 44.1, "error": 0.9, "type": "addition"}]}

* * *

{"reactant": "C1OS[C@H]2C[C@@H]12.N#CSCS", "reactions_kcal_mol": [{"product": "N=C(SCS)[C@]12COS[C@H]1C2", "barrier": 83.6, "error": 0.8, "type": "addition"}]}